Isomers by computed energy, eV (electronic energies, gas phase; best shapes found; machine-learned potential, ±0.03 eV)

N=C1[SiH2]C(Br)C=C=C1N < NC1=C(N)[SiH2]C(Br)C#C1 < NC1=C=C=C(Br)[SiH2]C1N
0.00, 0.63, 1.00